Computed reactions, easiest found (electronic energies, gas phase; reactants and products apart; closed-shell steps only; machine-learned potential, ±0.7 kcal/mol)

product, barrier, reaction energy (kcal/mol)

Start: C=CN(C)C.COCN(C)C
COCN(C)CC(C)N(C)C	63	-18

Start: N=C(O)O.N=C1CCBS1
N=C(O)OB1CCC(=N)S1.[H][H]	35	-16